Isomers by computed energy, eV (gas phase, no zero-point energy; best shapes found; from a machine-learned potential)

isomer,energy
CC(=C=O)C(F)(Cl)Br,0.00
COC(Cl)=C=C(F)Br,1.52 ± 0.02
COC(F)=C=C(Cl)Br,1.57 ± 0.02
COC(Br)=C=C(F)Cl,1.67 ± 0.02
COC#CC(F)(Cl)Br,1.99 ± 0.02
CO[C]/C(Br)=C(/F)Cl,2.45 ± 0.03
CO[C]/C(Cl)=C(/F)Br,3.03 ± 0.02

isomer,energy
CC1=CSCC1Br,0.00
CC1=CCSC1Br,0.06 ± 0.02
CC1=CSC(Br)C1,0.09 ± 0.02
C/C(Br)=C(/C)C=S,0.71 ± 0.02
C=C(Br)C(C)C=S,1.03 ± 0.02
C[C@]1(C=S)C[C@@H]1Br,1.19 ± 0.02

isomer,energy
C/C=C/C(=O)[SiH2]CCCl,0.00
C/C=C\C(=O)[SiH2]CCCl,0.16 ± 0.03
C=C/C=C(\O)[SiH2]CCCl,0.21 ± 0.03
OC1([SiH2]CCCl)C=CC1,1.00 ± 0.03
C/C=C/C(O)=[SiH]/CCCl,1.20 ± 0.03
C/C=C\C(O)=[SiH]\CCCl,1.31 ± 0.03

isomer,energy
CCC(C)(C)COC=N,0.00
CC(C)(CO)C/C=C/N,0.27 ± 0.03
CC(C)(CO)CCC=N,0.29 ± 0.03

isomer,energy
CC1(CO)S/C1=C/C#CN,0.00
CC(S)(C#CC=C=N)CO,0.04 ± 0.03
CC1(S)CO/C1=C/C#CN,0.21 ± 0.03
CC(S)(C#CC#CN)CO,0.39 ± 0.03

isomer,energy
CNc1ccns1,0.00
C/N=C1/CC=NS1,0.52 ± 0.02
[C-]#[N+]S/C(C)=N\C,1.73 ± 0.02
C/N=C1/C[C]NS1,2.11 ± 0.02
C/N=c1/cc[n-][sH+]1,2.22 ± 0.02
C[N-]C1=CCN=[S+]1,2.64 ± 0.09

isomer,energy
CC/C=C(/C)C(=N)Cl,0.00
C/C=C/C(C)=C(\N)Cl,0.13 ± 0.02
CC1=C[C@H](C)[C@@]1(N)Cl,0.39 ± 0.03

isomer,energy
C=CP/N=C(\C)CCC,0.00
CCC/C(C)=N/C1CP1,0.23 ± 0.03
CCC/C(C)=N/C=C\P,0.26 ± 0.03
CCC/C(C)=N/C=C/P,0.28 ± 0.03
C=C(CCC)/N=C/CP,0.33 ± 0.03
CCC/C(C)=N/CC=P,0.49 ± 0.03

isomer,energy
CC1(CCl)CC=NO1,0.00
Cl/C=C1/CCNOC1,0.83 ± 0.02
C=NOCC(=C)CCl,1.21 ± 0.02
C=C(CCl)CCN=O,1.37 ± 0.02

isomer,energy
C/N=C(\C)C#C/C=N\OC,0.00
C/N=C(\C)C=C=C=NOC,0.39 ± 0.03
CNC(C)=C=C=C=NOC,0.88 ± 0.03
C[N-]C(C)=C=CC#[N+]OC,2.69 ± 0.09